Loss of formaldehyde: 10 computed examples (gas phase, electronic energies; closed-shell steps only; from a machine-learned potential)

(barrier; kcal/mol)
C#CC(CO)CF | C=C=CCF.C=O | 46.2 ± 0.5
C=CC(CO)CCOC | C/C=C\CCOC.C=O | 47.6 ± 0.4
C=CC(C=O)OCO | C=CC(O)C=O.C=O | 49.5 ± 0.3
CC(CO)CCO | C=O.CCCCO | 94.7 ± 0.3
CC(=O)NCC(CO)C(F)F | C=O.CC(=O)NCCC(F)F | 96.2 ± 0.8
OCCCC(CO)C(F)(F)F | C=O.OCCCCC(F)(F)F | 96.8 ± 0.8
CC(CO)CC#N | C=O.CCCC#N | 96.8 ± 0.5
CN(C)C[C@@H](CO)[C@@H]1CO1 | C=O.CN(C)CCC1CO1 | 96.9 ± 0.7
N#CCC(CO)CCc1ccccc1 | C=O.N#CCCCCc1ccccc1 | 97.2 ± 1.0
Cc1ccc(CC(CO)OC(F)(F)F)cc1 | C=O.Cc1ccc(CCOC(F)(F)F)cc1 | 101.4 ± 1.1